Computed reactions, easiest found (electronic energies, gas phase; products apart; closed-shell steps only)

reaction, barrier, reaction energy (eV)
CC1=C(C)[C@@](O)(Br)[C@H]1N -> Br.CC1=C(C)C(N)C1=O | 0.81 ± 0.03 | 0.31 ± 0.03
CC1=C(C)[C@@](O)(Br)[C@H]1N -> CC(=C(\O)Br)/C(C)=C/N | 1.31 ± 0.03 | 0.02 ± 0.03
CC1=C(C)[C@@](O)(Br)[C@H]1N -> C/C=C(\C)C(N)C(=O)Br | 3.19 ± 0.03 | -0.60 ± 0.03
CC1=C(C)[C@@](O)(Br)[C@H]1N -> C=C1C(C)=C(Br)C1N.O | 3.64 ± 0.03 | 0.86 ± 0.03
C=C(C)/N=C1/CCOC1 -> CC(C)=NC1=COCC1 | 2.71 ± 0.03 | -0.11 ± 0.03
C=C(C)/N=C1/CCOC1 -> CC1=N[C@@H]2CCO[C@@H]2C1 | 2.76 ± 0.03 | -1.04 ± 0.03
C=C(C)/N=C1/CCOC1 -> C=C(C)NC1=CCOC1 | 3.21 ± 0.03 | 0.12 ± 0.03
C=C(C)/N=C1/CCOC1 -> C1CC(N=C2CC2)CO1 | 3.29 ± 0.09 | 1.06 ± 0.03
C=C(C)/N=C1/CCOC1 -> C=C/C(CO)=N/C(=C)C | 3.30 ± 0.03 | 0.37 ± 0.03
C=C(C)/N=C1/CCOC1 -> CC(C)=N[C@@]12CO[C@@H]1C2 | 3.39 ± 0.03 | 1.36 ± 0.03
C=CC(=N)CC(N)=O -> C=C(N)O.C=CC#N | 2.09 ± 0.02 | 1.45 ± 0.02
C=CC(=N)CC(N)=O -> C=CC(=N)CC(=N)O | 2.17 ± 0.02 | 0.60 ± 0.02
C=CC(=N)CC(N)=O -> C=CC(=C)N.N=C=O | 2.31 ± 0.02 | 0.86 ± 0.02
C=CC(=N)CC(N)=O -> CC1OC(=N)CC1=N | 2.98 ± 0.02 | 0.25 ± 0.02
C=CC(=N)CC(N)=O -> N=C1CCOC(=N)C1 | 3.26 ± 0.02 | 0.37 ± 0.02
C=CC(=N)CC(N)=O -> CC1OC(N)=CC1=N | 3.39 ± 0.02 | 0.16 ± 0.02
CC1(C)CS[C@@H](O)[C@@]1(C)F -> CC(F)(C=O)C(C)(C)CS | 2.34 ± 0.03 | 0.64 ± 0.03
C#CC(=O)C1(C)CC1 -> C=C(C)CC=C=C=O | 2.65 ± 0.01 | -0.11 ± 0.01
C#CC(=O)C1(C)CC1 -> C=C1CC1.C=C=C=O | 2.80 ± 0.01 | 1.95 ± 0.01
C#CC(=O)C1(C)CC1 -> C#C/C(O)=C(\C)C=C | 2.87 ± 0.01 | -0.04 ± 0.01
C#CC(=O)C1(C)CC1 -> C=C=C=O.CC1=CC1 | 3.11 ± 0.01 | 2.45 ± 0.01
C#CC(=O)C1(C)CC1 -> C=C1C(=O)[C@@]2(C)C[C@@H]12 | 4.05 ± 0.09 | -0.52 ± 0.02
C=C=C1SB1S -> CC#CSB=S | 1.23 ± 0.02 | -0.43 ± 0.02
C=C=C1SB1S -> C=C=C(S)[B-]#[S+] | 1.63 ± 0.09 | -0.12 ± 0.02
C=C=C1SB1S -> C=C=CSB=S | 2.04 ± 0.02 | -0.39 ± 0.02
C=C=C1SB1S -> C=C=CB1SS1 | 2.46 ± 0.09 | -0.38 ± 0.02